Computed reactions and their energies (electronic energies, gas phase; reactants and products apart; closed-shell steps only; from a machine-learned potential)

{
 "reactant": "N=c1ccos1",
 "reactions_kcal_mol": [
  {
   "product": "O=C/C=C1/NS1",
   "reaction_energy": 23.8,
   "error": 0.5,
   "type": "[1,5] shift of a group"
  },
  {
   "product": "N#C/C=C\\OS",
   "reaction_energy": 12.9,
   "error": 0.5
  },
  {
   "product": "NC1=C=COS1",
   "reaction_energy": 33.2,
   "error": 0.4,
   "type": "[1,3] hydrogen shift"
  },
  {
   "product": "N=C([S-])CC#[O+]",
   "reaction_energy": 31.9,
   "error": 0.4
  }
 ]
}

{
 "reactant": "CC1=NCCC1(C)CO",
 "reactions_kcal_mol": [
  {
   "product": "C=O.CC1=C(C)NCC1",
   "reaction_energy": 27.3,
   "error": 0.6,
   "type": "loss of formaldehyde"
  },
  {
   "product": "CC1=C(C)N=CC1.CO",
   "reaction_energy": 23.6,
   "error": 0.6,
   "type": "loss of methanol"
  },
  {
   "product": "CC1=[NH+][CH-]CC1(C)CO",
   "reaction_energy": 41.6,
   "error": 0.6,
   "type": "[1,2] hydrogen shift"
  },
  {
   "product": "C=C1CCN=C1C.CO",
   "reaction_energy": 24.9,
   "error": 0.6,
   "type": "loss of methanol"
  },
  {
   "product": "C.CC1=C(CO)CC=N1",
   "reaction_energy": 19.2,
   "error": 0.6,
   "type": "loss of methane"
  }
 ]
}

{
 "reactant": "C=CC(=C)ON.OC1CC(=S)C1",
 "reactions_kcal_mol": [
  {
   "product": "C=C[C@@]1(ON)C[C@]2(C[C@@H](O)C2)S1",
   "reaction_energy": -22.8,
   "error": 0.9,
   "type": "[2+2] cycloaddition"
  },
  {
   "product": "NOC1=CCS[C@]2(C1)C[C@@H](O)C2",
   "reaction_energy": -40.3,
   "error": 0.9,
   "type": "[4+2] cycloaddition"
  },
  {
   "product": "C=C(ON)[C@@H](C)SC1=C[C@H](O)C1",
   "reaction_energy": -17.7,
   "error": 0.8,
   "type": "addition"
  },
  {
   "product": "C=C[C@@](C)(ON)SC1=C[C@@H](O)C1",
   "reaction_energy": -10.5,
   "error": 0.8,
   "type": "addition"
  }
 ]
}

{
 "reactant": "C=C(Cl)C#CCBr",
 "reactions_kcal_mol": [
  {
   "product": "CC(Cl)=C=C=CBr",
   "reaction_energy": 6.2,
   "error": 0.5,
   "type": "[1,5] hydrogen shift"
  },
  {
   "product": "C=C=C=C=CBr.Cl",
   "reaction_energy": 33.5,
   "error": 0.5,
   "type": "loss of hydrogen chloride"
  },
  {
   "product": "C#CC#CCBr.Cl",
   "reaction_energy": 27.2,
   "error": 0.5,
   "type": "loss of hydrogen chloride"
  },
  {
   "product": "C=C1C(Cl)=C1CBr",
   "reaction_energy": 21.9,
   "error": 0.5
  }
 ]
}

{
 "reactant": "C=C1CC[C@@]2(C)[C@H](C)N12",
 "reactions_kcal_mol": [
  {
   "product": "C=C1CCC(C)=NC1C",
   "reaction_energy": -17.2,
   "error": 0.6
  },
  {
   "product": "C=CC1(C)CCC(C)=N1",
   "reaction_energy": -17.2,
   "error": 0.6
  },
  {
   "product": "C=CC1(C)CCC(=C)N1",
   "reaction_energy": -9.7,
   "error": 0.6
  },
  {
   "product": "C=C1CCC(=C)C(C)N1",
   "reaction_energy": -11.0,
   "error": 0.6
  },
  {
   "product": "C[C@@H]1CC2=N[C@@]1(C)CC2",
   "reaction_energy": 53.6,
   "error": 2.1,
   "type": "[1,3] shift of a group"
  }
 ]
}

{
 "reactant": "C1CNC2(C1)NS2",
 "reactions_kcal_mol": [
  {
   "product": "[S-]/[NH+]=C1/CCCN1",
   "reaction_energy": -17.1,
   "error": 0.5,
   "type": "ring opening"
  }
 ]
}

{
 "reactant": "CC1=CC[SiH2]C(Cl)C1=O",
 "reactions_kcal_mol": [
  {
   "product": "CC1=CC[SiH](Cl)CC1=O",
   "reaction_energy": -43.5,
   "error": 0.6
  },
  {
   "product": "CC1=CC[Si@@H]2[C@H](Cl)[C@]12O",
   "reaction_energy": 33.1,
   "error": 0.7
  },
  {
   "product": "C[C@@]12CC[Si@@H]1[C@H](Cl)C2=O",
   "reaction_energy": 20.1,
   "error": 0.6
  },
  {
   "product": "CC1=CC[SiH]=CC1=O.Cl",
   "reaction_energy": 27.3,
   "error": 0.6,
   "type": "loss of hydrogen chloride"
  },
  {
   "product": "C/C(C=O)=C/C/[SiH]=C\\Cl",
   "reaction_energy": 44.0,
   "error": 0.6
  },
  {
   "product": "CC1=C(O)C(Cl)[SiH2]C=C1",
   "reaction_energy": 8.9,
   "error": 0.6,
   "type": "[1,5] hydrogen shift"
  },
  {
   "product": "CC(=C/C=[SiH2])/C(O)=C\\Cl",
   "reaction_energy": 53.9,
   "error": 0.6
  }
 ]
}

{
 "reactant": "BCSSC(=O)C#CC",
 "reactions_kcal_mol": [
  {
   "product": "BCSSC(O)=C=C=C",
   "reaction_energy": 22.4,
   "error": 0.6,
   "type": "[1,5] hydrogen shift"
  }
 ]
}

{
 "reactant": "C=C/C(C)=C(\\F)N=C",
 "reactions_kcal_mol": [
  {
   "product": "C=CC(=C)/C(F)=N\\C",
   "reaction_energy": 1.1,
   "error": 0.6,
   "type": "[1,5] hydrogen shift"
  },
  {
   "product": "C=NC1(F)CC=C1C",
   "reaction_energy": 9.2,
   "error": 0.6,
   "type": "ring closure (ring of 4)"
  },
  {
   "product": "C/C=C(/C)C1(F)C=N1",
   "reaction_energy": 21.1,
   "error": 0.6
  },
  {
   "product": "C/N=C(\\F)C1(C)C=C1",
   "reaction_energy": 29.2,
   "error": 0.6
  }
 ]
}

{
 "reactant": "C/C=C(/Cl)N1NS1.CN(C)C(O)F",
 "reactions_kcal_mol": [
  {
   "product": "C[C@@H](O[C@@H](F)N(C)C)[C@H](Cl)N1NS1",
   "reaction_energy": -18.2,
   "error": 0.9,
   "type": "addition"
  }
 ]
}

{
 "reactant": "CC1=C=CN(C)NC1CO",
 "reactions_kcal_mol": [
  {
   "product": "CC#C/C=N/C.N=CCO",
   "reaction_energy": -13.6,
   "error": 0.7,
   "type": "retro-[4+2] cycloaddition"
  },
  {
   "product": "CC1=C2CN(C)NC1CO2",
   "reaction_energy": 2.5,
   "error": 0.7
  }
 ]
}

{
 "reactant": "CCCC(C)(O)C(C)=O",
 "reactions_kcal_mol": [
  {
   "product": "CC/C=C(\\C)C(C)=O.O",
   "reaction_energy": 14.0,
   "error": 0.4,
   "type": "loss of water"
  },
  {
   "product": "C=C(O)C(C)(O)CCC",
   "reaction_energy": 13.7,
   "error": 0.4,
   "type": "[1,3] hydrogen shift"
  },
  {
   "product": "CCCC(C)(O)CC=O",
   "reaction_energy": 7.5,
   "error": 0.4
  },
  {
   "product": "C.CCCC(=O)C(C)=O",
   "reaction_energy": 13.3,
   "error": 0.4,
   "type": "loss of methane"
  },
  {
   "product": "CC=O.CCCC(C)=O",
   "reaction_energy": 17.8,
   "error": 0.4,
   "type": "loss of acetaldehyde"
  }
 ]
}